Calculated barriers (gas phase, electronic energies; relative to separate molecules; machine-learned potential, ±0.6 kcal/mol)

# CS(=O)(=O)OCCBr.[CH2-][S+](C)C
→ C=S(=O)([O-])OCCBr.C[S+](C)C: barrier 20.2 kcal/mol
→ C[S+](C)CC([O-])CBr.C[SH](=O)=O: barrier 78.1 kcal/mol
→ [CH2-][S+](C)CS(C)(=O)(O)OCCBr: barrier 88.8 kcal/mol

---

# N=CC(N)=O.OCOC=S
→ C=O.N=CC(N)=O.OC=S: barrier 26.3 kcal/mol
→ N=CC(N)(O)OCOC=S: barrier 33.7 kcal/mol

---

# CC(C)=N/C=C(/C)P
→ CC1C=NC(C)(C)P1: barrier 47.2 kcal/mol

---

# C=C(C)C(C)(Br)C#CO
→ Br.C=C(C)C(C)=C=C=O: barrier 29.6 kcal/mol
→ C=C(C)C(C)=C=C(O)Br: barrier 31.5 kcal/mol
→ Br.C=C(C)C(=C)C#CO: barrier 36.9 kcal/mol
→ CC1(C)C(=C=O)C1(C)Br: barrier 37.5 kcal/mol
→ C[C@@]1(Br)C2=C(O)C[C@@]21C: barrier 52.4 kcal/mol
→ C[C@]1(Br)C2=C(O)C[C@@]21C: barrier 53.6 kcal/mol
→ C=C(C)C(C)(Br)C=C=O: barrier 61.5 kcal/mol

---

# C=C1C(C)=C(O)N1C
→ C=C=C(C)/C(O)=N/C: barrier 29.8 kcal/mol
→ C=C(NC)C(C)=C=O: barrier 47.9 kcal/mol
→ CC1=C(C)N(C)C1=O: barrier 70.6 kcal/mol

---

# O/C=C1\CCS1.O=C(F)/N=C\F
→ O[C@H]1OC(F)=N[C@H](F)[C@@]12CCS2: barrier 17.9 kcal/mol
→ F.O=C(/N=C\F)O/C=C1\CCS1: barrier 35.4 kcal/mol
→ O/C=C1\C[C@H]([C@@H](F)/N=C(\O)F)S1: barrier 49.1 kcal/mol